Calculated reactions (gas phase, electronic energies; relative to separate molecules; closed-shell steps only)

CO[C@](N)(O)O[C@@H](N)O

| product | barrier (kcal/mol) | kind |
|---|---|---|
| COC(=O)OC(N)O.N | 36.6 ± 0.6 | loss of ammonia |
| CO.NC(=O)OC(N)O | 37.7 ± 0.6 | loss of methanol |
| COC(=N)O.NC(O)O | 52.9 ± 0.6 |  |
| COC(N)(O)OC=N.O | 54.1 ± 0.6 | loss of water |

* * *

C=C1O[C@@H]2C[C@@]1(F)C2

| product | barrier (kcal/mol) | kind |
|---|---|---|
| C=COC(=C)C(=C)F | 56.1 ± 2.1 |  |
| FC1=C2CCC(C1)O2 | 66.4 ± 2.1 | [1,3] shift of a group |

* * *

C=CC(=C)OC.Fc1ccc([SiH2]Cl)cc1

| product | barrier (kcal/mol) | kind |
|---|---|---|
| CO/C(C)=C/C[SiH](Cl)c1ccc(F)cc1 | 32.4 ± 1.1 | addition |
| COC1=CC[C@H]2C=C([SiH2]Cl)C=C[C@@]2(F)C1 | 39.2 ± 1.1 | [4+2] cycloaddition |
| C=C=C(CC1CC(F)=CC=C1[SiH2]Cl)OC | 61.2 ± 1.1 | addition |
| C=CC(=C)OC[C@@]1(F)C=C[C@H]([SiH2]Cl)C=C1 | 77.0 ± 1.1 | addition |

* * *

FB(F)F.FC(F)(F)c1ccc([SiH2]Cl)cc1

| product | barrier (kcal/mol) | kind |
|---|---|---|
| FBF.F[SiH](Cl)c1ccc(C(F)(F)F)cc1 | 25.3 ± 1.1 |  |

* * *

C=C[C@]1(Cl)CO[C@@H](SCC)O1

| product | barrier (kcal/mol) | kind |
|---|---|---|
| C=C=C1COC(SCC)O1.Cl | 44.6 ± 0.8 | loss of hydrogen chloride |
| C/C=C(/Cl)COC(=O)SCC | 51.7 ± 0.8 |  |
| C=C[C@H]1CO[C@](Cl)(SCC)O1 | 95.1 ± 0.9 |  |

* * *

CC(C)(C)[C@]1(C)C[C@H]1C[SiH3]

| product | barrier (kcal/mol) | kind |
|---|---|---|
| C=C(CCC[SiH3])C(C)(C)C | 73.3 ± 2.1 |  |
| C=C(C[SiH3])C(C)C(C)(C)C | 74.6 ± 2.1 |  |
| C/C(C[SiH3])=C(/C)C(C)(C)C | 74.6 ± 0.7 |  |
| C=C(C)C(C[SiH3])C(C)(C)C | 85.7 ± 2.1 |  |
| CC(C)C.CC1=C(C[SiH3])C1 | 118.0 ± 0.7 |  |

* * *

CC(=O)O.O=C[SiH2]Cl

| product | barrier (kcal/mol) | kind |
|---|---|---|
| CC(O)O[SiH2]Cl.[C-]#[O+] | 23.9 ± 0.6 |  |
| C[C@H](O)O[Si@@H](Cl)C=O | 29.9 ± 0.6 | addition |
| C=C(O)OC(O)[SiH2]Cl | 35.1 ± 0.6 | addition |
| CC(=O)OC(O)[SiH2]Cl | 40.4 ± 0.6 | addition |
| CC(=O)O[SiH](Cl)C=O.[H][H] | 40.8 ± 0.6 |  |

* * *

C1=CCC=C1.CC(=O)[SiH2]Cl

| product | barrier (kcal/mol) | kind |
|---|---|---|
| C[C@]1([SiH2]Cl)O[C@@H]2C=C[C@H]1C2 | 19.0 ± 0.7 | [4+2] cycloaddition |
| CC(=O)[Si@H](Cl)[C@@H]1C=CCC1 | 23.2 ± 0.7 | addition |
| CC(=O)[Si@H](Cl)[C@H]1C=CCC1 | 37.6 ± 0.7 | addition |
| C=C(OC1CC=CC1)[SiH2]Cl | 38.6 ± 0.7 | addition |
| CC(=O)[C@H]1C=C[C@@H]([SiH2]Cl)C1 | 40.4 ± 0.7 |  |
| CC(OC1C=CC=C1)[SiH2]Cl | 42.6 ± 0.8 | addition |

* * *

OC1=C=C2CCN=C2CC1

| product | barrier (kcal/mol) | kind |
|---|---|---|
| O=C1C=C2CCN=C2CC1 | 19.5 ± 0.7 | [1,3] hydrogen shift |
| [O-]C1=C=C2CC[NH+]=C2CC1 | 57.6 ± 0.7 | [1,6] hydrogen shift |
| OC1=CC2=C(CC1)N=CC2 | 78.5 ± 0.7 | [1,5] hydrogen shift |
| CCC1=NCCC1=C=C=O | 79.2 ± 0.7 |  |
| OC1=C2[C@H]3CC=N[C@@]23CC1 | 85.1 ± 2.1 |  |

* * *

CN(SC#N)C(=O)CCN

| product | barrier (kcal/mol) | kind |
|---|---|---|
| CN(SC#N)/C(O)=C/CN | 50.4 ± 0.7 |  |
| C=NC(=O)CCN.N=C=S | 52.4 ± 0.7 |  |
| C=N.CC(=O)N(C)SC#N | 70.9 ± 0.7 |  |
| CN1SC(=N)O/C1=C\CN | 78.4 ± 0.8 |  |
| C=NSC#N.NCCC=O | 83.9 ± 0.7 |  |

* * *

C[BH2-][O+]1CC1CC(=O)Cl

| product | barrier (kcal/mol) | kind |
|---|---|---|
| CBOC(C)CC(=O)Cl | 38.7 ± 0.6 |  |
| CBOCCCC(=O)Cl | 39.1 ± 0.6 |  |

* * *

C/C=N\C(=O)CF

| product | barrier (kcal/mol) | kind |
|---|---|---|
| C=C/N=C(\O)CF | 33.9 ± 0.5 | [1,5] hydrogen shift |
| FCC1=NCCO1 | 66.6 ± 0.5 |  |
| C/C=N\C(O)=C/F | 67.3 ± 0.5 | [1,3] hydrogen shift |
| C=CN=C=O.CF | 72.2 ± 0.5 | loss of fluoromethane |